Retro-[4+2] cycloaddition, calculated (gas phase, electronic energies; products apart)

barrier, reaction energy in kJ/mol
NC1OC=C=NC1=C=O | N#CC=O.NC=C=C=O | 45 ± 3 | -133 ± 3
COC1(C=N)N=C=CCS1 | C=CC#N.COC(=S)C=N | 47 ± 3 | -108 ± 3
C#CC1=C=C(C=O)C(P)ON1 | C#CC(=N)C#CC=O.O=CP | 82 ± 3 | -90 ± 3
NC1=C(Br)COCO1 | C=C(Br)C(N)=O.C=O | 119 ± 2 | 20 ± 2
S[C@H]1C=C=C2N=C[SiH2][C@H]2O1 | C#CC1=C[SiH2]C=N1.O=CS | 129 ± 3 | -23 ± 3
N[C@H]1C=N[C@H](Cl)C(=O)O1 | N/C=C/N=C\Cl.O=C=O | 137 ± 3 | -40 ± 3
CCOC1OCC=C=C1Cl | C=CC#CCl.CCOC=O | 140 ± 3 | -49 ± 3
CN1CC=C=C(F)C1 | C#CC(=C)F.C=NC | 156 ± 2 | 41 ± 2
CC1COC=C=C1O | C#C/C(O)=C\C.C=O | 178 ± 2 | 56 ± 1
COC1(C=N)N=C=CCS1 | C#C/N=C(/C=N)OC.C=S | 183 ± 3 | 101 ± 3
CN1CC=C=C(F)C1 | C=CC#CF.C=NC | 211 ± 2 | 107 ± 2
CC1C=COC(=S)N1 | C/C=C/C=O.N=C=S | 212 ± 2 | 69 ± 2